[R]COC with formonitrile oxide (addition): computed barriers for 5 substituents R (gas phase, electronic energies; relative to separate molecules; lowest routes found)

R = 4-pyridyl: C#[N+][O-].COCc1ccncc1 → COC(/C=N\O)c1ccncc1

barrier, kcal/mol
C#[N+][O-].COCc1ccc(F)cc1 → COC(/C=N\O)c1ccc(F)cc1: 47.6 ± 0.9
C#[N+][O-].CC#CCOC → CC#CC(/C=N\O)OC: 49.2 ± 0.7
C#[N+][O-].COCc1ccncc1 → COC(/C=N\O)c1ccncc1: 49.3 ± 2.2
C#[N+][O-].COC → COC/C=N\O: 50.0 ± 0.5
C#[N+][O-].COCOC(F)(F)F → COC(/C=N\O)OC(F)(F)F: 54.0 ± 0.8